Computed reactions and their energies (gas phase, no zero-point energy; reactants and products apart; ±0.6 kcal/mol)

C/C=N/CO.O=C1N[SiH2]1

| product | reaction energy (kcal/mol) |
|---|---|
| C/C=N/CO[SiH]1NC1=O.[H][H] | -25.1 |